Calculated relative energies of isomers, kcal/mol (gas phase, no zero-point energy; best shapes found; from a machine-learned potential, ±0.8 kcal/mol)

| isomer | energy |
|---|---|
| CN(CS)C(=O)CO | 0.0 |
| COCC(=O)NCS | 1.7 |
| CO/C=C(/O)NCS | 29.8 |

---

| isomer | energy |
|---|---|
| CC(C)c1cc(=O)[nH]c(=O)[nH]1 | 0.0 |
| CC(C)c1cc(O)nc(=O)[nH]1 | 11.0 |
| CC(C)C1=NC(=O)NC(=O)C1 | 15.3 |
| CC(C)c1cc(=O)nc(O)[nH]1 | 18.1 |
| CC(C)C1=[NH+]C([O-])=NC(=O)C1 | 40.5 |

---

| isomer | energy |
|---|---|
| C=C/N=C/C(C)(O)CC | 0.0 |
| CC[C@@](C)(O)[C@@H]1CC=N1 | 7.4 |
| C/C=N/[C@@H]1[C@@H](C)[C@]1(C)O | 8.4 |

---

| isomer | energy |
|---|---|
| C=CCNC(=O)COS(C)(=O)=O | 0.0 |
| C=CC[NH2+]/C([O-])=C/OS(C)(=O)=O | 43.8 |
| C=CCN1C(=O)COS1(C)(=O)O | 46.8 |
| C=CCNC1=COS(C)(=O)(O)O1 | 67.7 |